Calculated relative energies of isomers, eV (gas phase, no zero-point energy; best shapes found; ±0.02 eV)

| isomer | energy |
|---|---|
| CCC(=C=C=N)CC | 0.00 |
| CC[C@@H]1C(=C=N)[C@H]1C | 0.20 |
| C=CC(C#CN)CC | 0.21 |
| CCC1=C([C]N)C1C | 1.82 |

| isomer | energy |
|---|---|
| CN1COCC1(C)[SiH3] | 0.00 |
| C/N=C(\C)COC[SiH3] | 0.31 |
| C=[N+](C)[C-](C)CO[SiH3] | 0.36 |
| C=C([SiH3])COCNC | 0.41 |
| CN(CO)C1(C)C[SiH2]1 | 0.56 |
| C[NH+]1COCC1(C)[SiH2-] | 1.73 |

| isomer | energy |
|---|---|
| CO/N=C/NCC=O | 0.00 |
| CO/N=C\NCC=O | 0.04 |
| CO/N=C1/NCC1O | 0.56 |
| CONOC1C=NC1 | 2.67 |
| CON1O[C@@H]2CN[C@@H]21 | 2.71 |

| isomer | energy |
|---|---|
| OC1(CF)S/C1=C/Cl | 0.00 |
| OC(Cl)=C=C(S)CF | 0.45 |
| OC1(S)C/C1=C(\F)Cl | 0.71 |
| OC(S)(C#CCl)CF | 0.80 |
| O/C(CF)=C(/S)[C]Cl | 1.85 |